Loss of formaldehyde, calculated (electronic energies, gas phase; products apart, ions in contact; closed-shell steps only; from a machine-learned potential)

barrier, reaction energy in kcal/mol
COCO/C(OC[SiH3])=[O+]\C → C=O.CO/C(OC[SiH3])=[O+]\C: 70.3 ± 0.7, 17.4 ± 0.7
C#C[C@H](C)C[C@@H](C)CO → C#CC(C)CCC.C=O: 93.6 ± 0.4, 18.6 ± 0.4
COc1ccc(-c2c[n+](C)[c-]n2C)cc1 → C=O.Cn1[c-][n+](C)cc1-c1ccccc1: 108.5 ± 1.1, 15.4 ± 1.1
C/C=C(CC)\C(=C/C)CO → C/C=C\C(=C/C)CC.C=O: 85.8 ± 0.4, 20.2 ± 0.4
CN1C[C@H](CO)[C@@]1(C)F → C=O.CN1CCC1(C)F: 94.5 ± 0.6, 19.5 ± 0.6
C/C(N=O)=N/C(F)(CO)CF → C=O.CC(N=O)/N=C(\F)CF: 53.1 ± 2.1, 17.8 ± 2.1
COC(=O)COS(=O)(=O)OC → C=O.COS(=O)(=O)OC[C]O: 107.9 ± 0.8, 85.0 ± 0.8
C=CC(CO)C(=O)C=N → C=CCC(=O)C=N.C=O: 89.7 ± 0.6, 20.0 ± 0.6
C/C(N)=C(/C#CN)CO → C=O.CC(N)=C=C=CN: 54.5 ± 0.6, 29.4 ± 0.6
COS(=O)(=O)OCOC(C)=O → C=O.COS(=O)(=O)OC(C)=O: 67.5 ± 0.8, 25.6 ± 0.8
C[SiH2]/C(=C\O)CCO → C=O.C[SiH2]/C(C)=C\O: 92.9 ± 0.6, 18.4 ± 0.6
CONC1=NN=CCC1 → C=O.N=C1CCC=NN1: 34.2 ± 0.7, -31.4 ± 0.6
C1NOCO1 → C=O.NC=O: 60.2 ± 0.4, -36.7 ± 0.4
COCC#CCON → C=C=CCON.C=O: 48.6 ± 0.6, 6.8 ± 0.6
CN(O)C(C)(Br)C=O → C=C(Br)N(C)O.C=O: 86.2 ± 0.6, 37.0 ± 0.6
COS(=O)(=O)OCCCO → C=O.CCOS(=O)(=O)OC: 97.5 ± 0.7, 16.9 ± 0.7
NC(CCO)=C(O)O → C=C(N)C(O)O.C=O: 40.1 ± 0.6, 19.9 ± 0.6